[1,3] hydrogen shift, calculated (gas phase, no zero-point energy; closed-shell steps only)

reaction energy, barrier in eV
- N=C1CC(=S)C1(O)F → NC1=CC(=S)C1(O)F: -0.61 ± 0.03, 3.14 ± 0.03
- CS(=O)/C=N/OC(=O)Cc1ccc(F)cc1 → C[S+](O)/[C-]=N/OC(=O)Cc1ccc(F)cc1: 1.47 ± 0.05, 1.86 ± 0.05
- C=CCC(=O)O/N=C/O → C=CCC(=O)ONC=O: -0.25 ± 0.03, 1.79 ± 0.03
- CC(=O)O/N=C/C(F)F → CC(=O)ONC=C(F)F: 0.60 ± 0.03, 3.53 ± 0.03
- CCN/C(=N/S)C(C)(C)F → CC/N=C(/NS)C(C)(C)F: 0.30 ± 0.03, 2.08 ± 0.03
- C=NOC(=O)CS → C=NO/C(O)=C/S: 0.80 ± 0.02, 3.08 ± 0.02
- CC(=O)CC(=O)O/N=C/N → CC(=O)CC(=O)ONC=N: 0.30 ± 0.03, 2.23 ± 0.03
- COC(C)(OC)C(=N)S → COC(C)(OC)C(N)=S: -0.59 ± 0.03, 1.28 ± 0.03
- C=NOC(=O)CC(C)=O → C=NOC(=O)/C=C(\C)O: 0.21 ± 0.03, 2.55 ± 0.03
- CBC(C)/C(=C\C)NC → CBC(C)/C(=[C-]\C)[NH2+]C: 2.81 ± 0.03, 3.04 ± 0.03